Easiest reactions found, calculated (electronic energies, gas phase; reactants and products apart; closed-shell steps only; from a machine-learned potential)

{"reactant": "N#CC1(CCS)CCO1", "reactions_kj_mol": [{"product": "C=C(C#N)CCS.C=O", "barrier": 243, "reaction_energy": 37, "error": 9, "type": "retro-[2+2] cycloaddition"}, {"product": "N=C1SCCC12CCO2", "barrier": 254, "reaction_energy": -40, "error": 3}, {"product": "C=C.N#CC(=O)CCS", "barrier": 278, "reaction_energy": 38, "error": 3, "type": "retro-[2+2] cycloaddition"}, {"product": "O=CCC1(CCS)C=N1", "barrier": 367, "reaction_energy": 89, "error": 9}, {"product": "C=S.CC1(C#N)CCO1", "barrier": 373, "reaction_energy": 110, "error": 3}]}

{"reactant": "C[C@@]12N[C@@H]1SCO2", "reactions_kj_mol": [{"product": "C=S.CC(=O)C=N", "barrier": 159, "reaction_energy": 45, "error": 2}, {"product": "CC1=NC1SCO", "barrier": 258, "reaction_energy": 60, "error": 2}, {"product": "CC1=NCSCO1", "barrier": 260, "reaction_energy": -86, "error": 2}, {"product": "CC1(OCS)C=N1", "barrier": 276, "reaction_energy": 108, "error": 2}]}

{"reactant": "C=CC#CNC.O=C=C(Cl)C=S", "reactions_kj_mol": [{"product": "CNC#CC1CC(=O)C(Cl)=CS1", "barrier": 26, "reaction_energy": -206, "error": 4, "type": "[4+2] cycloaddition"}, {"product": "CNC1=C=CCC(C(Cl)=C=O)S1", "barrier": 66, "reaction_energy": -93, "error": 4, "type": "[4+2] cycloaddition"}]}

{"reactant": "C1N=NCOO1.Cl/C(Br)=C1/CP1", "reactions_kj_mol": [{"product": "Cl[C@@](Br)([C@H]1CP1)N1COOC=N1", "barrier": 155, "reaction_energy": -163, "error": 4, "type": "addition"}]}